Calculated reaction energies (electronic energies, gas phase; ±0.6 kcal/mol)

product, reaction energy (kcal/mol)

Start: C=C/N=C(\C=N)C(=C)N
C=C=N/C(=C\N)C(=C)N	5  ([1,5] hydrogen shift)
C=C(N)[C@]12N=CC[C@H]1N2	-4
C=C(N)C(=C=N)/N=C\C	9  ([1,5] hydrogen shift)
N=CC1=C(N)CCC=N1	-30  (ring closure (ring of 6))
C=C(N)C1(/N=C\C)C=N1	23